Calculated reactions (gas phase, electronic energies; ±0.6 kcal/mol)

C=COC(/C=C/CC(C)=O)c1ccco1

| product | barrier (kcal/mol) |
|---|---|
| CC(=O)C/C=C/C=C1/OC=CC1CC=O | 32 |